Calculated reactions, lowest barriers found (gas phase, no zero-point energy; reactants and products apart; from a machine-learned potential)

CC1CN=CC=N1
1. C=N/C=C\N=C\C; barrier 40.4 ± 0.5 kcal/mol   ΔE = 18.7 ± 0.5 kcal/mol  (ring opening)
2. CC1C=NC=CN1; barrier 46.2 ± 0.5 kcal/mol   ΔE = -0.1 ± 0.5 kcal/mol  ([1,5] hydrogen shift)
3. CC1=NC=CNC1; barrier 46.3 ± 0.5 kcal/mol   ΔE = -2.9 ± 0.5 kcal/mol  ([1,5] hydrogen shift)
4. CC1C=[NH+][CH-]C=N1; barrier 61.3 ± 0.5 kcal/mol   ΔE = 17.0 ± 0.5 kcal/mol  ([1,2] hydrogen shift)
5. CC1=[NH+][CH-]C=NC1; barrier 61.9 ± 0.5 kcal/mol   ΔE = 16.6 ± 0.5 kcal/mol  ([1,2] hydrogen shift)
6. C[C@@H]1C=N[C@@H]2CN12; barrier 66.3 ± 0.5 kcal/mol   ΔE = 15.4 ± 0.5 kcal/mol
7. CN1C=CN=CC1; barrier 67.4 ± 0.5 kcal/mol   ΔE = 6.8 ± 0.5 kcal/mol  ([1,5] shift of a group)

* * *

C/C=N\C#CBr.CC(=[OH+])C1[BH2-]C1
1. C\C=N/C(=C\Br)/[O+]=C(\C)C1[BH2-]C1; barrier 32.6 ± 0.8 kcal/mol   ΔE = -32.7 ± 0.8 kcal/mol  (addition)
2. B[C@@H]1CC(/N=C\C)=C(Br)[C@@]1(C)O; barrier 33.2 ± 2.2 kcal/mol   ΔE = -58.6 ± 0.8 kcal/mol
3. BC[C@@H](C(=C)O)[C@@H](C)NC#CBr; barrier 34.1 ± 0.8 kcal/mol   ΔE = -10.2 ± 0.8 kcal/mol
4. BCCC(C)=O.C=CN=C=CBr; barrier 40.4 ± 0.9 kcal/mol   ΔE = -14.7 ± 0.8 kcal/mol